Calculated reactions, lowest barriers found (gas phase, no zero-point energy; reactants and products apart; closed-shell steps only; from a machine-learned potential)

reactant: F[C@@H]1CC[C@H]2N=C12
product: FC1[C]N=CCC1
barrier: 150 ± 9 kJ/mol
reaction energy: 28 ± 2 kJ/mol

reactant: F[C@@H]1CC[C@H]2N=C12
product: [C-]#[N+][C@@H]1CC[C@H]1F
barrier: 202 ± 2 kJ/mol
reaction energy: -90 ± 2 kJ/mol

reactant: F[C@@H]1CC[C@H]2N=C12
product: C=C.F/C=C1C=N\1
barrier: 247 ± 2 kJ/mol
reaction energy: 165 ± 2 kJ/mol

reactant: F[C@@H]1CC[C@H]2N=C12
product: C1=CC2=NC2C1.F
barrier: 268 ± 2 kJ/mol
reaction energy: 71 ± 2 kJ/mol

* * *

reactant: C[C@H](OO)[C@H](C)N(O)Cl
product: C[C@H](N=O)[C@H](C)OO.Cl
barrier: 142 ± 3 kJ/mol
reaction energy: -5 ± 3 kJ/mol

reactant: C[C@H](OO)[C@H](C)N(O)Cl
product: C/C(=N\O)C(C)OO.Cl
barrier: 166 ± 9 kJ/mol
reaction energy: -82 ± 3 kJ/mol

reactant: C[C@H](OO)[C@H](C)N(O)Cl
product: C/C(=N/O)C(C)OO.Cl
barrier: 182 ± 9 kJ/mol
reaction energy: -74 ± 3 kJ/mol

reactant: C[C@H](OO)[C@H](C)N(O)Cl
product: C=CC(C)N(O)Cl.OO
barrier: 269 ± 3 kJ/mol
reaction energy: 94 ± 3 kJ/mol

reactant: C[C@H](OO)[C@H](C)N(O)Cl
product: CCC(C)OO.O=NCl
barrier: 414 ± 3 kJ/mol
reaction energy: 10 ± 3 kJ/mol

* * *

reactant: C[C@]1(Br)O[C@@]1(C)Cl
product: CC(=O)C(C)(Cl)Br
barrier: 159 ± 2 kJ/mol
reaction energy: -87 ± 2 kJ/mol

reactant: C[C@]1(Br)O[C@@]1(C)Cl
product: Br.C=C1OC1(C)Cl
barrier: 228 ± 2 kJ/mol
reaction energy: 118 ± 2 kJ/mol

reactant: C[C@]1(Br)O[C@@]1(C)Cl
product: C=C1OC1(C)Br.Cl
barrier: 246 ± 2 kJ/mol
reaction energy: 113 ± 2 kJ/mol

reactant: C[C@]1(Br)O[C@@]1(C)Cl
product: C=C(Br)C(C)(O)Cl
barrier: 259 ± 2 kJ/mol
reaction energy: -43 ± 2 kJ/mol

* * *

reactant: C#COCN=N.CC(O)(C(=O)Cl)N1OS1
product: C=C(OCN=N)OC(C)(C(=O)Cl)N1OS1
barrier: 176 ± 4 kJ/mol
reaction energy: -166 ± 4 kJ/mol

* * *

reactant: C=NCNC(C)OC(=C)C
product: C=NC/N=C/C.CC(C)=O
barrier: 143 ± 3 kJ/mol
reaction energy: 14 ± 3 kJ/mol

reactant: C=NCNC(C)OC(=C)C
product: C=C(C)OC(C)=N.C=NC
barrier: 184 ± 3 kJ/mol
reaction energy: 33 ± 3 kJ/mol

* * *

reactant: BC[C@@H]1C[C@]1(Br)C#CC
product: BC(C)=C=C(Br)CC=C
barrier: 56 ± 3 kJ/mol
reaction energy: -33 ± 3 kJ/mol

reactant: BC[C@@H]1C[C@]1(Br)C#CC
product: B/C=C\CC(Br)=C=CC
barrier: 144 ± 3 kJ/mol
reaction energy: -25 ± 3 kJ/mol

* * *

reactant: CC1=CC=C(N)C1Cl
product: CC1=CC(N)(Cl)C=C1
barrier: 115 ± 3 kJ/mol
reaction energy: 15 ± 2 kJ/mol

reactant: CC1=CC=C(N)C1Cl
product: CC1C=CC(N)=C1Cl
barrier: 150 ± 2 kJ/mol
reaction energy: -3 ± 2 kJ/mol

reactant: CC1=CC=C(N)C1Cl
product: CC1=C(Cl)C(N)C=C1
barrier: 158 ± 2 kJ/mol
reaction energy: 19 ± 2 kJ/mol

reactant: CC1=CC=C(N)C1Cl
product: CC1(Cl)C=CC(N)=C1
barrier: 171 ± 9 kJ/mol
reaction energy: 4 ± 2 kJ/mol

reactant: CC1=CC=C(N)C1Cl
product: C=C1C=C[C@@H](N)[C@H]1Cl
barrier: 318 ± 2 kJ/mol
reaction energy: 27 ± 2 kJ/mol

reactant: CC1=CC=C(N)C1Cl
product: C[C@@H]1C=CC(=N)[C@H]1Cl
barrier: 351 ± 2 kJ/mol
reaction energy: -8 ± 2 kJ/mol

reactant: CC1=CC=C(N)C1Cl
product: C[C@@H]1C=CC(=N)[C@@H]1Cl
barrier: 356 ± 2 kJ/mol
reaction energy: -5 ± 2 kJ/mol

* * *

reactant: CC/C(CO)=N/CNC
product: C=NC.CCC(=N)CO
barrier: 267 ± 3 kJ/mol
reaction energy: 59 ± 3 kJ/mol

reactant: CC/C(CO)=N/CNC
product: C/C=C(\CO)NCNC
barrier: 292 ± 3 kJ/mol
reaction energy: 19 ± 3 kJ/mol

reactant: CC/C(CO)=N/CNC
product: C=C(CC)/N=C/NC.O
barrier: 321 ± 3 kJ/mol
reaction energy: -9 ± 3 kJ/mol

* * *

reactant: OC1=C2CC2=CNC1
product: C=C(O)C1=C(C=N)C1
barrier: 147 ± 2 kJ/mol
reaction energy: -31 ± 3 kJ/mol

reactant: OC1=C2CC2=CNC1
product: OC1CN=CC2=C1C2
barrier: 206 ± 2 kJ/mol
reaction energy: 9 ± 2 kJ/mol

reactant: OC1=C2CC2=CNC1
product: OC1=C2CC2C=[NH+][CH-]1
barrier: 207 ± 3 kJ/mol
reaction energy: 30 ± 2 kJ/mol

reactant: OC1=C2CC2=CNC1
product: O=C1CNC=C2CC12
barrier: 208 ± 2 kJ/mol
reaction energy: -91 ± 2 kJ/mol

reactant: OC1=C2CC2=CNC1
product: O=C1CNCC2=C1C2
barrier: 224 ± 3 kJ/mol
reaction energy: -30 ± 2 kJ/mol

reactant: OC1=C2CC2=CNC1
product: O[C@@]12CN=C[C@@]13C[C@@H]23
barrier: 277 ± 2 kJ/mol
reaction energy: -71 ± 2 kJ/mol

* * *

reactant: C=C/C=C(/C)S.C=NNCN
product: C=CC(C(C)=S)N(C)NCN
barrier: 108 ± 3 kJ/mol
reaction energy: -17 ± 3 kJ/mol

* * *

reactant: CN(C)C(=C=O)[SiH2]S
product: CN(C)C1[SiH2]SC1=O
barrier: 156 ± 2 kJ/mol
reaction energy: -52 ± 2 kJ/mol

reactant: CN(C)C(=C=O)[SiH2]S
product: CN(C)C(C#[O+])[SiH2][S-]
barrier: 157 ± 2 kJ/mol
reaction energy: 89 ± 2 kJ/mol

reactant: CN(C)C(=C=O)[SiH2]S
product: C=NC.OC#C[SiH2]S
barrier: 264 ± 2 kJ/mol
reaction energy: 157 ± 2 kJ/mol

* * *

reactant: N=C1CC1=S.NCC[SiH2]N
product: N=C1CC1([S-])[NH2+][SiH2]CCN
barrier: 32 ± 3 kJ/mol
reaction energy: -16 ± 3 kJ/mol

reactant: N=C1CC1=S.NCC[SiH2]N
product: NCC[SiH2]NSC1=C(N)C1
barrier: 137 ± 3 kJ/mol
reaction energy: -39 ± 3 kJ/mol